Calculated reactions (electronic energies, gas phase; relative to separate molecules)

reactant: CSCO[SiH3:2].NNC(S)[OH:1]
product: CSCO[SiH2:2][O:1]C(S)NN.[H:3][H:4]
bonds: broken O1-H3, Si2-H4; formed O1-Si2, H3-H4
barrier: 1.40 ± 0.03 eV

reactant: CSCO[SiH3:2].OC(S)N[NH2:1]
product: CSCO[SiH2:2][NH:1]NC(O)S.[H:3][H:4]
bonds: broken N1-H3, Si2-H4; formed N1-Si2, H3-H4
barrier: 1.80 ± 0.03 eV

---

reactant: [O-]/C(F)=C1\C[N+]#[C:1][CH:2]1P
product: O=C(F)/C(C[N+]#[C-:1])=[CH:2]/P
bonds: broken C1-C2
barrier: 0.27 ± 0.09 eV

reactant: [O-]/C(F)=C1/C(P)C#[N+:2][CH2:1]1
product: O=C(F)C(C(P)C#[N:2])=[CH2:1]
bonds: broken C1-N2
barrier: 0.38 ± 0.09 eV

reactant: [O-]/C(F)=[C:1]1\C[N+]#[C:2]C1[PH2:3]
product: O=C(F)[C@@:1]12CN=[CH:2][C@@H]1[PH:3]2
bonds: broken P3-H4; formed C1-P3, C2-H4
barrier: 1.11 ± 0.09 eV

---

reactant: C#C/C(=C/[OH:1])[O:2][Cl:3]
product: C#CC(C=[O:1])=[O:2].[ClH:3]
bonds: broken O1-H4, O2-Cl3; formed Cl3-H4
barrier: 0.17 ± 0.09 eV

---

reactant: CC(=[CH2:1])[S:2][CH2:3]C=[S:4]
product: CC([CH2:1][S:4]C=[CH2:3])=[S:2]
bonds: broken S2-C3; formed C1-S4
barrier: 0.83 ± 0.02 eV

reactant: C(SC(=[CH2:1])[CH3:2])[CH:3]=[S:4]
product: C1SC(=[CH2:2])[CH2:1][CH:3]1[SH:4]
bonds: broken C2-H5; formed C1-C3, S4-H5
barrier: 1.11 ± 0.02 eV

reactant: C(SC(=[CH2:1])[CH3:2])[CH:3]=[S:4]
product: C1SC(=[CH2:2])[CH2:1][S:4][CH2:3]1
bonds: broken C2-H5; formed C1-S4, C3-H5
barrier: 1.39 ± 0.02 eV

reactant: C[C:2](S[CH2:3]C=[S:4])=[CH2:1]
product: C[C:2]1([CH3:1])S[CH:3]=C[S:4]1
bonds: broken C3-H5; formed C1-H5, C2-S4
barrier: 2.13 ± 0.02 eV

reactant: CC(=[CH2:1])[S:2][CH2:3][CH:4]=S
product: CC([CH3:1])=[S:2].S=[C:4]=[CH2:3]
bonds: broken S2-C3, C4-H5; formed C1-H5
barrier: 2.43 ± 0.02 eV

---

reactant: C[B:1](C)[CH2:2]C(O)=[O:3]
product: C[B:1](C)[O:3]C(O)=[CH2:2]
bonds: broken B1-C2; formed B1-O3
barrier: 0.69 ± 0.02 eV

reactant: C[B:1](C)[CH2:2][C:3](=O)[OH:4]
product: C[B:1](C)[OH:4].O=[C:3]=[CH2:2]
bonds: broken B1-C2, C3-O4; formed B1-O4
barrier: 1.01 ± 0.02 eV

reactant: C[B:2](C[C:3](O)=[O:4])[CH3:1]
product: C[B:2]1C[C:3](O)([CH3:1])[O:4]1
bonds: broken C1-B2; formed C1-C3, B2-O4
barrier: 2.70 ± 0.02 eV

reactant: CB(C)[CH2:1][C:2](=O)[OH:3]
product: CB(C)[CH:1]=[C:2]=O.[OH2:3]
bonds: broken C1-H4, C2-O3; formed O3-H4
barrier: 2.88 ± 0.02 eV

---

reactant: CC/C([CH:3](SC)[O:2]C#[CH:1])=[N:4]/C
product: CC/C(=[CH:3]/SC)[N:4](C)[CH:1]=C=[O:2]
bonds: broken O2-C3; formed C1-N4
barrier: 1.17 ± 0.03 eV

---

reactant: N=C=[C:1]=C(N)N=[C:2]=O
product: N=C=[C:1]1C(N)=N[C:2]1=O
bonds: formed C1-C2
barrier: 0.62 ± 0.02 eV

reactant: NC(=C=C=[NH:1])N=[C:2]=O
product: Nc1c#c[nH:1][c:2](=O)n1
bonds: formed N1-C2
barrier: 1.12 ± 0.02 eV

reactant: N=[C:1]=C=[C:2](N)[N:3]=C=[O:4]
product: N=[C:1](C#[C:2]N)[O:4]C#[N:3]
bonds: broken C2-N3; formed C1-O4
barrier: 1.74 ± 0.02 eV

reactant: O=C=NC(=C=C=[NH:1])[NH2:2]
product: O=C=NC(C#C[NH2:1])=[NH:2]
bonds: broken N2-H3; formed N1-H3
barrier: 1.81 ± 0.03 eV

reactant: N=C=[C:1]=C(N=C=O)[NH2:2]
product: N=C=[CH:1]C(N=C=O)=[NH:2]
bonds: broken N2-H3; formed C1-H3
barrier: 1.83 ± 0.02 eV

reactant: N[C:2](=C=C=[NH:1])[N:3]=C=O
product: N[C:2]#CC#[N:1].O=C=[NH:3]
bonds: broken N1-H4, C2-N3; formed N3-H4
barrier: 2.12 ± 0.03 eV

---

reactant: CC=[C:1]=N/C(C)=N\[SH:2]
product: C/C=[CH:1]\N=C(\C)N=[S:2]
bonds: broken S2-H3; formed C1-H3
barrier: 1.05 ± 0.09 eV

reactant: C[CH:1]=C=[N:2]/[C:3](C)=[N:4]\[SH:5]
product: C[C:3]#[N:4].C[CH:1](C#[N:2])[SH:5]
bonds: broken N2-C3, N4-S5; formed C1-S5
barrier: 2.06 ± 0.03 eV

reactant: C/[C:3](N=[C:2]=C[CH3:1])=[N:4]/S
product: C[C:3]1([NH:4]S)N=[C:2]1C=[CH2:1]
bonds: broken C1-H5; formed C2-C3, N4-H5
barrier: 2.83 ± 0.02 eV

reactant: CC=C=N/C([CH3:1])=[N:2]\S
product: CC=C=NC(=[CH2:1])[NH:2]S
bonds: broken C1-H3; formed N2-H3
barrier: 2.95 ± 0.03 eV